Computed reactions, easiest found (gas phase, no zero-point energy; relative to separate molecules; products apart, ions in contact; closed-shell steps only)

reactant: COC(OC)[Si](C)(C)CCO
product: COC(CCO)[Si](C)(C)OC
barrier: 2.98 ± 0.03 eV
reaction energy: -1.32 ± 0.03 eV

reactant: COC(OC)[Si](C)(C)CCO
product: C=O.COC(OC)[Si](C)(C)C
barrier: 3.81 ± 0.03 eV
reaction energy: 0.74 ± 0.03 eV

reactant: COC(OC)[Si](C)(C)CCO
product: C.C=[Si](CCO)C(OC)OC
barrier: 4.17 ± 0.03 eV
reaction energy: 2.18 ± 0.03 eV

reactant: COC(OC)[Si](C)(C)CCO
product: CC[Si@@](C)(CCO)[C@H](O)OC
barrier: 4.58 ± 0.09 eV
reaction energy: -0.36 ± 0.03 eV

reactant: COC(OC)[Si](C)(C)CCO
product: COC(C[Si](C)(C)CO)OC
barrier: 5.17 ± 0.10 eV
reaction energy: -0.15 ± 0.03 eV

---

reactant: CC1=CSC[C@@]1(C)[C@@H](C)[SiH3]
product: C[C@@H]1[C]SC[C@@]1(C)[C@@H](C)[SiH3]
barrier: 2.89 ± 0.03 eV
reaction energy: 1.95 ± 0.03 eV

---

reactant: C=C(Cl)C(O)(O)SC
product: C=C(Cl)C(=O)O.CS
barrier: 1.60 ± 0.02 eV
reaction energy: -0.07 ± 0.02 eV

reactant: C=C(Cl)C(O)(O)SC
product: C=S.CC(Cl)=C(O)O
barrier: 1.70 ± 0.02 eV
reaction energy: 0.93 ± 0.03 eV

reactant: C=C(Cl)C(O)(O)SC
product: C=C(Cl)C(=O)SC.O
barrier: 1.95 ± 0.02 eV
reaction energy: -0.10 ± 0.02 eV

reactant: C=C(Cl)C(O)(O)SC
product: CS[C@@]1(O)O[C@@]1(C)Cl
barrier: 2.84 ± 0.02 eV
reaction energy: 0.35 ± 0.02 eV

reactant: C=C(Cl)C(O)(O)SC
product: C=CCl.CSC(=O)O
barrier: 2.96 ± 0.02 eV
reaction energy: -0.21 ± 0.02 eV

reactant: C=C(Cl)C(O)(O)SC
product: C#CC(O)(O)SC.Cl
barrier: 3.25 ± 0.03 eV
reaction energy: 1.53 ± 0.02 eV

---

reactant: CC(N)(F)C=N.O=C1OCC1=S
product: N=CC(N)(F)CSC1=C(O)OC1
barrier: 2.86 ± 0.04 eV
reaction energy: 0.23 ± 0.04 eV

reactant: CC(N)(F)C=N.O=C1OCC1=S
product: N=CC(N)(F)CC(=O)C(=S)CO
barrier: 3.17 ± 0.04 eV
reaction energy: -0.71 ± 0.04 eV

reactant: CC(N)(F)C=N.O=C1OCC1=S
product: COC(=O)C(=S)CC(N)(F)C=N
barrier: 3.44 ± 0.04 eV
reaction energy: -0.98 ± 0.04 eV

---

reactant: CC(C)C1OCN1O
product: C=O.CC(C)/C=N\O
barrier: 1.82 ± 0.03 eV
reaction energy: 0.03 ± 0.03 eV

reactant: CC(C)C1OCN1O
product: C=NO.CC(C)C=O
barrier: 2.23 ± 0.03 eV
reaction energy: -0.18 ± 0.02 eV

reactant: CC(C)C1OCN1O
product: CC(C)C1OC[NH+]1[O-]
barrier: 4.24 ± 0.02 eV
reaction energy: 0.84 ± 0.02 eV

---

reactant: CCC(C)/N=C(\O)N(C)N
product: CCC(C)/N=C(\[O-])[NH+](C)N
barrier: 1.38 ± 0.03 eV
reaction energy: 0.36 ± 0.03 eV

reactant: CCC(C)/N=C(\O)N(C)N
product: C.CC/C=N/C(=O)N(C)N
barrier: 2.32 ± 0.03 eV
reaction energy: 0.09 ± 0.03 eV

reactant: CCC(C)/N=C(\O)N(C)N
product: C/C=N/C(=O)N(C)N.CC
barrier: 2.34 ± 0.03 eV
reaction energy: 0.19 ± 0.03 eV

reactant: CCC(C)/N=C(\O)N(C)N
product: C.CC/C=N\C(=O)N(C)N
barrier: 2.39 ± 0.03 eV
reaction energy: 0.20 ± 0.03 eV

reactant: CCC(C)/N=C(\O)N(C)N
product: C/C=C/C.CN(N)C(=N)O
barrier: 3.22 ± 0.03 eV
reaction energy: 0.72 ± 0.03 eV

---

reactant: C=C(CC)N(CC)CC
product: C=C.C=C(CC)NCC
barrier: 3.18 ± 0.03 eV
reaction energy: 0.77 ± 0.03 eV

reactant: C=C(CC)N(CC)CC
product: CCN(CC)[C@@H]1C[C@@H]1C
barrier: 3.59 ± 0.09 eV
reaction energy: 0.42 ± 0.03 eV

---

reactant: C#C/C=C(\C)F.CC(=N)C1=CC1
product: CC(=N)[C@@]12C=C=C[C@](C)(F)[C@@H]1C2
barrier: 0.83 ± 0.04 eV
reaction energy: -1.92 ± 0.04 eV

---

reactant: C[C@@]12C[C@@]1(O)[C@H]2N
product: C/C(=C/N)C[C]O
barrier: 1.05 ± 0.02 eV
reaction energy: 0.44 ± 0.02 eV

reactant: C[C@@]12C[C@@]1(O)[C@H]2N
product: C=C(O)/C(C)=C/N
barrier: 1.63 ± 0.02 eV
reaction energy: -1.64 ± 0.02 eV

reactant: C[C@@]12C[C@@]1(O)[C@H]2N
product: C[C@@H]1C[C@@]1(O)C=N
barrier: 1.67 ± 0.02 eV
reaction energy: -1.19 ± 0.02 eV

reactant: C[C@@]12C[C@@]1(O)[C@H]2N
product: C=C(C)/C(O)=C/N
barrier: 2.01 ± 0.02 eV
reaction energy: -1.57 ± 0.02 eV

reactant: C[C@@]12C[C@@]1(O)[C@H]2N
product: CC1(C)C(=O)C1N
barrier: 3.06 ± 0.02 eV
reaction energy: -0.70 ± 0.02 eV

reactant: C[C@@]12C[C@@]1(O)[C@H]2N
product: CC1(CN)CC1=O
barrier: 3.12 ± 0.02 eV
reaction energy: -0.71 ± 0.02 eV

---

reactant: CNO/N=C\O
product: CN.O=CN=O
barrier: 0.88 ± 0.02 eV
reaction energy: 0.22 ± 0.09 eV

reactant: CNO/N=C\O
product: C=N.O=NCO
barrier: 1.75 ± 0.02 eV
reaction energy: 0.27 ± 0.02 eV

---

reactant: COCOC1=CC(=[OH+])C(=O)O1
product: C=[O+]COC1C=C(O)C(=O)O1
barrier: 1.76 ± 0.02 eV
reaction energy: 1.00 ± 0.02 eV

reactant: COCOC1=CC(=[OH+])C(=O)O1
product: C=O.COC(=O)C(=[OH+])C=C=O
barrier: 2.76 ± 0.02 eV
reaction energy: 0.65 ± 0.02 eV

reactant: COCOC1=CC(=[OH+])C(=O)O1
product: COC/[O+]=C1/CC(=O)C(=O)O1
barrier: 3.54 ± 0.02 eV
reaction energy: 0.46 ± 0.02 eV

reactant: COCOC1=CC(=[OH+])C(=O)O1
product: C/[O+]=C/OC1=CC(O)C(=O)O1
barrier: 4.86 ± 0.02 eV
reaction energy: 1.02 ± 0.02 eV

---

reactant: CC[Si](C)(C)C(=O)C=S
product: C[Si]1(C)CCC(S)C1=O
barrier: 2.63 ± 0.03 eV
reaction energy: -0.71 ± 0.03 eV

reactant: CC[Si](C)(C)C(=O)C=S
product: CC[Si](C)(C)C(O)=C=S
barrier: 2.77 ± 0.09 eV
reaction energy: 0.31 ± 0.03 eV